Calculated reactions (electronic energies, gas phase; relative to separate molecules; machine-learned potential)

product, barrier (kcal/mol)

CC(C)=C/N=C(/C)S
CC(=S)/N=C\C(C)C	27.5 ± 0.6

FC1=C=C(N=S)N1
N=C(F)C#CN=S	10.3 ± 2.1
FC#CC12N=S1N2	25.9 ± 2.1

C1=NC=NCC1.O=CCC(O)F
O[C@@H](F)C[C@@H]1O[C@H]2CCN1C=N2	24.8 ± 0.8
O[C@H](C[C@@H](O)F)C1N=CCC=N1	37.7 ± 0.9
OC(F)CCOC1N=CCC=N1	39.7 ± 0.8
O=C(C[C@@H](O)F)[C@H]1CCNC=N1	45.5 ± 0.8
O=CC[C@@](O)(F)[C@H]1CCNC=N1	58.0 ± 0.9
O[C@@H](F)C[C@H](O)[C@H]1CCN=C=N1	67.8 ± 0.9
O[C@@H](F)CCO[C@H]1CCN=C=N1	68.8 ± 1.0

CC(C)[C@@]1(C)OCO[C@H]1S
CC(C)C(C)(C=S)OCO	41.6 ± 0.7
C=C(C(C)C)C(S)OCO	68.0 ± 0.7
CC(C)C(C)OCOC=S	72.8 ± 0.7
C/C(=C(\S)OCO)C(C)C	80.2 ± 0.7